Computed reactions, easiest found (electronic energies, gas phase; products apart)

product, barrier, reaction energy (kcal/mol)

**CC[C@@H](C)S[C@@]1(N)CC[C@H]1S**
CCC(C)S.N[C@]12CC[C@H]1S2	46.7 ± 0.8	23.1 ± 0.8
CCC(C)S.N=C1CCC1S	50.1 ± 0.8	18.5 ± 0.8
CC[C@@H](C)S[C@@]1([NH3+])CC[C-]1S	67.1 ± 0.8	61.0 ± 0.8  ([1,3] hydrogen shift)

---

**C=CCC(=O)C(=O)CO**
CC1CC(=O)/C(=C/O)O1	48.4 ± 0.4	-11.8 ± 0.4
C=CCC(O)=C=O.C=O	58.9 ± 0.5	44.5 ± 0.4  (loss of formaldehyde)
O=C1CCCOCC1=O	68.3 ± 0.4	-4.8 ± 0.4
C=C/C=C(/O)C(=O)CO	70.0 ± 0.4	-0.1 ± 0.4  ([1,3] hydrogen shift)
C=CCC(=O)/C(O)=C\O	71.1 ± 0.4	0.8 ± 0.4  ([1,3] hydrogen shift)
O=C1C=CCOC1CO	78.6 ± 0.4	-4.0 ± 0.4

---

**CN(C)CC(=O)C(=O)CC#N**
CN(C)CC1(O)O/C1=C/C#N	47.0 ± 0.8	25.7 ± 0.8
CN(C)/C=C1/OC1(O)CC#N	58.8 ± 0.8	31.0 ± 0.8
C=C(O)C(=O)CC#N.C=NC	62.0 ± 0.8	17.3 ± 0.8
CN(C)CC(=O)/C(O)=C/C#N	69.8 ± 0.8	0.3 ± 0.8  ([1,3] hydrogen shift)
CN(C)/C=C(/O)C(=O)CC#N	73.7 ± 0.8	2.8 ± 0.8  ([1,3] hydrogen shift)
CN(C)CC(=O)C(=O)C1C=N1	80.7 ± 2.2	41.3 ± 0.8
CN(C)CC(=O)C(=O)C=C=N	82.2 ± 0.8	17.8 ± 0.8

---

**O=C1C=CC(O)C1=O**
O=C1C=CC(=O)C1O	49.7 ± 0.3	-5.9 ± 0.3
O=C1C[C@@H]2O[C@@H]2C1=O	72.6 ± 0.4	13.3 ± 0.3
O=C1C(O)=CC=C1O	84.7 ± 0.3	3.2 ± 0.3  ([1,5] hydrogen shift)
O=C1C=CC(O)=C1O	85.7 ± 0.3	1.4 ± 0.3  ([1,3] hydrogen shift)
C=CC(=O)C(=O)C=O	96.7 ± 0.3	14.3 ± 0.3

---

**CCSCC(=C=O)N=O**
CCSCC1=NOC1=O	8.9 ± 0.6	-14.0 ± 0.6  (ring closure (ring of 4))
CC/[S+]=C\C(=C=O)[N-]O	38.9 ± 0.6	30.0 ± 2.1  ([1,4] hydrogen shift)
CC/[S+]=C/C(=C=O)[N-]O	41.9 ± 0.7	32.8 ± 0.6  ([1,4] hydrogen shift)
CCSC=C=C=O.N=O	57.3 ± 0.6	38.4 ± 0.7
CCS/C=C(/C=O)N=O	62.1 ± 0.7	0.1 ± 0.6  ([1,3] hydrogen shift)

---

**CC#CC(O)(C=N)CC**
C#N.CC=C=C(O)CC	42.7 ± 0.6	10.9 ± 0.7  (loss of hydrogen cyanide)
C=C.CC#C/C(O)=C\N	61.9 ± 0.6	27.5 ± 0.6  (loss of ethylene)
CCC(O)=C=C(C)C=N	71.1 ± 0.6	-2.5 ± 0.6  ([1,3] shift of a group)
C=C=C=C(C=N)CC.O	74.7 ± 0.6	19.0 ± 0.6  (loss of water)
CC1=CC(O)(C=N)CC1	79.0 ± 0.6	-31.1 ± 0.6
C#CC.CCC(=O)C=N	80.3 ± 0.7	14.0 ± 0.6
C=N.CC#CC(=O)CC	94.0 ± 0.6	16.5 ± 0.6